Calculated reactions, lowest barriers found (electronic energies, gas phase; ±0.8 kcal/mol)

reaction, barrier, reaction energy (kcal/mol)
COC1(C=C=C(O)C=O)NO1 -> CO/C(C=C=C([O-])C=O)=[NH+]\O | 33.1 | 14.8
COC1(C=C=C(O)C=O)NO1 -> C#CC(O)(C=O)NC(=O)OC | 42.6 | -65.1
COC1(C=C=C(O)C=O)NO1 -> COC(=C=C=C(O)C=O)NO | 66.5 | 1.5